Reactions found by calculation (electronic energies, gas phase; products apart; closed-shell steps only; machine-learned potential)

O=[C:1]=C=C1CCCN1[CH2:2]Br → [O-][CH:1]=C=C1CCC/[N+]1=[CH:2]/Br ([1,5] hydrogen shift): broken C2–H3; formed C1–H3; ΔE +61.0 ± 0.7 kcal/mol, barrier 68.8 ± 0.7 kcal/mol

O=[C:1]=C=[C:2]1CCC[N:3]1[CH2:4]Br → O=[CH:1]C#[C:2]CCC/[N:3]=[CH:4]\Br (rearrangement): broken C2–N3, C4–H5; formed C1–H5; ΔE +28.0 ± 0.7 kcal/mol, barrier 69.7 ± 0.7 kcal/mol

BrCN1CC[CH2:2]C1=C=C=[O:1] → BrCN1CC[CH:2]=C1C#C[OH:1] ([1,5] hydrogen shift): broken C2–H3; formed O1–H3; ΔE +29.3 ± 0.7 kcal/mol, barrier 80.6 ± 0.7 kcal/mol

O=C=C=C1[CH2:1]CC[N:2]1CBr → [O-]C#CC1=[CH:1]CC[NH+:2]1CBr (hydrogen shift): broken C1–H3; formed N2–H3; ΔE +40.2 ± 0.7 kcal/mol, barrier 86.1 ± 0.7 kcal/mol

O=C=C=[C:1]1CC[CH2:2][N:3]1CBr → O=C=C=[CH:1]CC/[CH:2]=[N:3]/CBr (rearrangement): broken C1–N3, C2–H4; formed C1–H4; ΔE +31.7 ± 0.7 kcal/mol, barrier 88.5 ± 0.7 kcal/mol

O=C=[C:1]=NC[SiH3:2] → [O+]#C/[CH:1]=N/C[SiH2-:2] ([1,4] hydrogen shift): broken Si2–H3; formed C1–H3; ΔE +29.2 ± 2.1 kcal/mol, barrier 31.5 ± 2.0 kcal/mol

O=C=[C:1]=N[CH2:2][SiH3:3] → O=C=[C:1](N=[CH2:2])[SiH3:3] ([1,3] shift of a group): broken C2–Si3; formed C1–Si3; ΔE -27.6 ± 0.4 kcal/mol, barrier 31.9 ± 0.4 kcal/mol

O=[C:1]=C=[N:2][CH2:3][SiH3:4] → O=[CH:1]C#[N:2].[CH2:3]=[SiH2:4] (fragmentation): broken N2–C3, Si4–H5; formed C1–H5; ΔE +2.7 ± 0.4 kcal/mol, barrier 33.9 ± 0.5 kcal/mol

SC[C:2]#CC[NH2:1] → SC[C:2]1=[C-]C[NH2+:1]1 (ring closure (ring of 4)): formed N1–C2; ΔE +53.4 ± 0.4 kcal/mol, barrier 57.6 ± 0.4 kcal/mol

NC[C:1]#[C:2]C[SH:3] → NC/[CH:1]=[C:2]1\C[S:3]1 (rearrangement): broken S3–H4; formed C1–H4, C2–S3; ΔE -9.3 ± 0.4 kcal/mol, barrier 60.5 ± 0.4 kcal/mol

N[CH2:1]C#C[CH2:2][SH:3] → N[CH:1]=C=C=[CH2:2].[SH2:3] (loss of hydrogen sulfide): broken C1–H4, C2–S3; formed S3–H4; ΔE +20.0 ± 0.4 kcal/mol, barrier 65.0 ± 0.4 kcal/mol

N[CH2:1]C#C[CH2:2]S → N[CH:1]=C=C=[CH:2]S.[H:3][H:4] (loss of hydrogen): broken C1–H3, C2–H4; formed H3–H4; ΔE +34.6 ± 0.4 kcal/mol, barrier 77.7 ± 0.4 kcal/mol

SCC#[C:3][CH2:2][NH2:1] → SCC#[CH:3].[NH:1]=[CH2:2] (fragmentation): broken N1–H4, C2–C3; formed C3–H4; ΔE +23.3 ± 0.4 kcal/mol, barrier 78.6 ± 0.4 kcal/mol

SC[C:3]#[C:2]C[NH2:1] → SC/[CH:3]=[C:2]1\C[NH:1]1 (rearrangement): broken N1–H4; formed N1–C2, C3–H4; ΔE +5.3 ± 0.4 kcal/mol, barrier 89.6 ± 2.1 kcal/mol